[R]CC=O with formonitrile oxide ([3+2] cycloaddition): calculated barriers against R (gas phase, electronic energies; relative to separate molecules; lowest routes found; machine-learned potential, ±0.7 kcal/mol)

R = phenyl: C#[N+][O-].O=CCc1ccccc1 → C1=NOC(Cc2ccccc2)O1

barrier, kcal/mol
C#[N+][O-].O=CCc1ccccc1 → C1=NOC(Cc2ccccc2)O1: 13
C#[N+][O-].NCC=O → NCC1OC=NO1: 14
C#[N+][O-].O=CCc1ccc(Cl)cc1 → Clc1ccc(CC2OC=NO2)cc1: 14
C#[N+][O-].O=CCC(=O)O → O=C(O)CC1OC=NO1: 14
C#[N+][O-].COc1ccc(CC=O)cc1 → COc1ccc(CC2OC=NO2)cc1: 14
C#[N+][O-].N#CCCC=O → N#CCCC1OC=NO1: 14
C#[N+][O-].CC(C)(C)CC=O → CC(C)(C)CC1OC=NO1: 14
C#[N+][O-].CC(=O)OCC=O → CC(=O)OCC1OC=NO1: 14
C#[N+][O-].CC=O → CC1OC=NO1: 14
C#[N+][O-].CS(=O)CC=O → CS(=O)CC1OC=NO1: 15